Calculated reactions, lowest barriers found (gas phase, no zero-point energy; relative to the pair in contact; products in contact; ±0.7 kcal/mol)

{
 "reactant": "CC#[O+].FC(F)(F)CCBr",
 "reactions_kcal_mol": [
  {
   "product": "CC(=O)F.F[C+](F)CCBr",
   "barrier": 22.5,
   "reaction_energy": 20.6,
   "type": "halogen transfer"
  },
  {
   "product": "C/C(Br)=[O+]/CCC(F)(F)F",
   "barrier": 41.0,
   "reaction_energy": -2.0
  },
  {
   "product": "C=C=[OH+].FC(F)(F)CCBr",
   "barrier": 45.4,
   "reaction_energy": 33.1,
   "type": "hydrogen shift, carried by another molecule"
  }
 ]
}


{
 "reactant": "CC#[O+].CC(Br)c1ccc(F)cc1",
 "reactions_kcal_mol": [
  {
   "product": "CC(=O)Br.C[CH+]c1ccc(F)cc1",
   "barrier": 1.9,
   "reaction_energy": -5.3,
   "type": "halogen transfer"
  },
  {
   "product": "CC(=[OH+])C1C=C(F)C=C/C1=C(\\C)Br",
   "barrier": 28.1,
   "reaction_energy": 13.9,
   "type": "addition"
  }
 ]
}


{
 "reactant": "BrCCBr.CC#[O+]",
 "reactions_kcal_mol": [
  {
   "product": "C=CBr.CC(=[OH+])Br",
   "barrier": 38.3,
   "reaction_energy": 17.2
  }
 ]
}


{
 "reactant": "CC#[O+].ClCCCBr",
 "reactions_kcal_mol": [
  {
   "product": "CC(=[OH+])C(Br)CCCl",
   "barrier": 54.3,
   "reaction_energy": -9.2,
   "type": "addition"
  }
 ]
}


{
 "reactant": "CC(Br)c1cccs1.[NH4+]",
 "reactions_kcal_mol": [
  {
   "product": "C[C@@H](Br)[C@H]1C=CC=[S+]1.N",
   "barrier": 19.5,
   "reaction_energy": 16.8,
   "type": "hydrogen transfer between molecules"
  }
 ]
}


{
 "reactant": "OB(O)CCBr.[N-]=[N+]=[N-]",
 "reactions_kcal_mol": [
  {
   "product": "[Br-].[N-]=[N+]=NCCB(O)O",
   "barrier": 13.0,
   "reaction_energy": -16.1,
   "type": "substitution at carbon"
  },
  {
   "product": "C=CB(O)O.[Br-].[N-]=[N+]=N",
   "barrier": 22.3,
   "reaction_energy": -7.5,
   "type": "loss of bromide"
  },
  {
   "product": "N#N.[NH-]OB(O)CCBr",
   "barrier": 67.7,
   "reaction_energy": 39.5
  }
 ]
}